Isomers, calculated energies in kcal/mol (gas phase, electronic energies; best shapes found; from a machine-learned potential, ±0.5 kcal/mol)

isomer,energy
O[C@H]1CSC[C@@H]1F,0.0
FC1CSCCO1,3.8
O=CCSCCF,13.3
O/C=C\SCCF,16.5
O/C=C/SCCF,20.6